Calculated start, saddle point and product (gas phase, no zero-point energy; ±0.03 eV)

CO/C(N)=C1/O[SiH2]ONC1=S → CO/C(N)=C1/O[SiH2]ON=C1S ([1,3] hydrogen shift)

Start (Å)
C -0.44 2.40 1.19
O -1.42 1.36 1.06
C -1.20 0.47 0.08
N -2.14 0.51 -0.90
C -0.17 -0.43 0.02
O -0.22 -1.24 -1.12
Si 1.17 -1.82 -1.78
O 2.33 -1.36 -0.69
N 1.77 -1.65 0.61
C 0.80 -0.73 1.03
S 0.81 -0.28 2.62
H -0.71 2.95 2.08
H -0.49 3.05 0.31
H 0.55 1.99 1.30
H -2.21 -0.29 -1.50
H -2.96 1.04 -0.70
H 1.03 -3.27 -1.93
H 1.53 -1.16 -3.04
H 2.54 -1.69 1.26

Saddle point (Å), 1.30 eV above the start
C -0.63 2.32 1.36
O -1.35 1.09 1.21
C -1.13 0.47 0.04
N -2.04 0.77 -0.94
C -0.08 -0.35 -0.20
O -0.01 -0.89 -1.48
Si 1.16 -2.00 -1.82
O 2.45 -1.58 -0.89
N 2.04 -1.37 0.47
C 0.93 -0.70 0.75
S 1.03 -0.49 2.46
H -1.00 2.78 2.27
H -0.83 2.97 0.51
H 0.43 2.12 1.46
H -2.04 0.16 -1.74
H -2.93 1.08 -0.61
H 0.68 -3.35 -1.48
H 1.54 -1.86 -3.23
H 2.34 -1.29 1.74

Product (Å), +0.16 eV from the start
C -0.54 2.40 1.29
O -1.13 1.09 1.23
C -1.00 0.49 0.02
N -1.90 0.92 -0.93
C -0.05 -0.43 -0.24
O -0.13 -1.02 -1.49
Si 1.06 -2.08 -1.90
O 2.36 -1.59 -1.03
N 2.10 -1.47 0.37
C 1.00 -0.85 0.68
S 0.78 -0.59 2.41
H -0.83 2.82 2.24
H -0.91 3.02 0.47
H 0.55 2.31 1.24
H -1.93 0.33 -1.75
H -2.81 1.14 -0.55
H 0.65 -3.45 -1.54
H 1.36 -1.94 -3.33
H 1.94 -1.21 2.69

Changing bonds at start, saddle and product (Å; atoms numbered as listed): N9–H19 1.01, 1.31, 2.33; S11–H19 2.61, 1.69, 1.34


CNC(C)(C)N(C)N → CN=C(C)C.CNN

Start (Å)
C -0.97 1.66 1.33
N -0.48 0.30 1.42
C 0.39 -0.26 0.40
C 1.24 -1.33 1.08
C 1.29 0.82 -0.18
N -0.42 -0.95 -0.64
C -1.46 -0.15 -1.27
N 0.44 -1.52 -1.63
H -0.15 2.37 1.46
H -1.49 1.92 0.40
H -1.67 1.82 2.15
H -1.21 -0.36 1.64
H 1.86 -0.86 1.84
H 1.86 -1.85 0.36
H 0.58 -2.05 1.56
H 0.73 1.58 -0.73
H 1.85 1.31 0.62
H 2.01 0.36 -0.86
H -1.99 -0.78 -1.97
H -2.17 0.20 -0.52
H -1.06 0.72 -1.82
H 0.55 -0.87 -2.41
H -0.02 -2.34 -2.00

Saddle point (Å), 2.40 eV above the start
C -1.09 1.40 1.68
N -0.52 0.09 1.47
C 0.49 -0.04 0.49
C 1.57 -1.02 0.89
C 1.07 1.19 -0.17
N -0.47 -0.89 -0.57
C -1.19 -0.04 -1.53
N 0.03 -2.09 -1.17
H -0.36 2.14 2.02
H -1.61 1.85 0.81
H -1.85 1.31 2.46
H -1.05 -0.88 0.45
H 2.16 -0.53 1.67
H 2.23 -1.30 0.07
H 1.12 -1.91 1.32
H 0.31 1.90 -0.50
H 1.69 1.70 0.56
H 1.70 0.93 -1.02
H -2.00 -0.62 -1.99
H -1.62 0.81 -1.00
H -0.51 0.31 -2.31
H 0.41 -1.86 -2.08
H -0.77 -2.70 -1.33

Product (Å), +0.24 eV from the start
C -0.46 1.99 1.22
N -0.24 0.57 1.47
C 0.92 0.11 1.22
C 1.17 -1.35 1.45
C 2.08 0.92 0.70
N -1.31 -0.19 -1.35
C -2.39 -1.04 -1.80
N -0.02 -0.66 -1.75
H 0.31 2.62 1.67
H -0.47 2.19 0.14
H -1.42 2.28 1.63
H -1.28 -0.17 -0.33
H 2.02 -1.49 2.12
H 1.41 -1.84 0.51
H 0.29 -1.82 1.89
H 1.76 1.51 -0.16
H 2.44 1.60 1.47
H 2.90 0.27 0.40
H -2.26 -2.09 -1.52
H -3.33 -0.68 -1.37
H -2.47 -0.98 -2.89
H 0.13 -0.33 -2.70
H -0.02 -1.68 -1.80

Bond lengths, start to saddle to product (Å; atoms in order): N2–H12 1.01, 1.50, 2.21; C3–N6 1.49, 1.66, 3.41; N6–H12 2.49, 1.18, 1.01